Substituent effects on [R]CO with formonitrile oxide (addition), computed (gas phase, no zero-point energy; relative to separate molecules; lowest routes found; from a machine-learned potential, ±0.6 kcal/mol)

R = dimethylamino: C#[N+][O-].CN(C)CO → CN(C)CO/C=N\O

barrier, reaction energy (kcal/mol)
- 4-aminophenyl  24  -28
- amino  25  -28
- silyl  25  -28
- H  26  -28
- cyclopropyl  26  -27
- 2-furyl  26  -26
- carboxymethyl  26  -25
- methylthio  27  -26
- isopropenyl  27  -27
- dimethylamino  27  -28
- mercapto  28  -24
- difluoromethyl  29  -25
- hydroxy  29  -24
- bromo  30  -24
- carboxy  31  -22
- methylsulfonyl  32  -23